Calculated relative energies of isomers, kcal/mol (gas phase, electronic energies; best shapes found; ±0.7 kcal/mol)

CC1CCC=C(CP)N1C  0.0
C/C=C/CC/C(CP)=N/C  13.9
C=CCCC/C(CP)=N/C  16.3
C=CCC/C=C(/CP)NC  20.1